Isomers, calculated energies in kcal/mol (gas phase, no zero-point energy; best shapes found; ±0.6 kcal/mol)

CC1(C)SCC(F)/C1=[NH+]\[S-]  0.0
CC1(C)SCC(F)=C1NS  0.4
C=C(C)/C(NS)=C(/F)CS  17.5

CC1=C(S)C(F)CCC1  0.0
C[C@@H]1CCC[C@H](F)C1=S  1.6
CC1CCCS/C1=C/F  8.6
C[C@@H]1CC[C@H]2[C@H](F)[C@@]12S  22.4
C=CCC(F)/C(S)=C\C  26.3
C/C=C/CCC(F)C=S  26.4
C=CCC(C)/C(S)=C\F  28.4